[R]C=CC=C with 1,3-butadiene ([4+2] cycloaddition): computed barriers for 6 substituents R (gas phase, electronic energies; relative to separate molecules; lowest routes found; machine-learned potential)

R = carboxy: C=C/C=C/C(=O)O.C=CC=C → C=C[C@@H]1CC=CC[C@H]1C(=O)O

R,barrier / eV,reaction energy / eV
carboxy,0.94 ± 0.02,-1.65 ± 0.02
dihydroxyboryl,0.95 ± 0.03,-1.52 ± 0.03
fluoromethyl,0.96 ± 0.03,-1.72 ± 0.03
trifluoromethoxy,1.01 ± 0.04,-1.85 ± 0.04
amino,1.08 ± 0.03,-1.57 ± 0.03
methylthio,1.09 ± 0.03,-1.61 ± 0.03